Lowest calculated barriers found (gas phase, electronic energies; products apart; closed-shell steps only; machine-learned potential)

reactant: C=C(CNC(C)CO)SC
product: C=C([CH-][NH2+]C(C)CO)SC
barrier: 3.61 ± 0.03 eV
reaction energy: 1.97 ± 0.03 eV

reactant: C=C(CNC(C)CO)SC
product: C=CSC.C=NC(C)CO
barrier: 3.71 ± 0.03 eV
reaction energy: 0.82 ± 0.03 eV

reactant: C=C(CNC(C)CO)SC
product: C.C=C(C/N=C\CO)SC
barrier: 4.07 ± 0.09 eV
reaction energy: 0.92 ± 0.03 eV

reactant: C=C(CNC(C)CO)SC
product: C=C(CNCC)SC.C=O
barrier: 4.38 ± 0.03 eV
reaction energy: 0.92 ± 0.03 eV


reactant: COC(=O)C(N)C(C)=O
product: COC(=O)/C(N)=C(/C)O
barrier: 2.58 ± 0.03 eV
reaction energy: -0.07 ± 0.03 eV

reactant: COC(=O)C(N)C(C)=O
product: C=C=O.CO/C(O)=C\N
barrier: 2.66 ± 0.03 eV
reaction energy: 2.43 ± 0.03 eV

reactant: COC(=O)C(N)C(C)=O
product: COC(=O)[C@H]1N[C@@]1(C)O
barrier: 2.74 ± 0.03 eV
reaction energy: 0.74 ± 0.03 eV

reactant: COC(=O)C(N)C(C)=O
product: C=C(O)C(N)C(=O)OC
barrier: 3.12 ± 0.03 eV
reaction energy: 0.46 ± 0.03 eV

reactant: COC(=O)C(N)C(C)=O
product: CC(=O)C(N)=C=O.CO
barrier: 3.28 ± 0.03 eV
reaction energy: 1.59 ± 0.03 eV

reactant: COC(=O)C(N)C(C)=O
product: C=O.CC(=O)C(N)[C]O
barrier: 4.72 ± 0.03 eV
reaction energy: 3.37 ± 0.03 eV